Calculated relative energies of isomers, eV (gas phase, no zero-point energy; best shapes found; ±0.018 eV)

CC1CCOC(C)(C)C1=O < C=C(C)C(=O)C(C)CCO < CC(C)=C(O)C(C)CC=O < CC1C[CH-][OH+]C(C)(C)C1=O
0.00, 0.51, 0.64, 3.61